[1,3] shift of a group, calculated barrier and reaction energy (gas phase, no zero-point energy; closed-shell steps only; from a machine-learned potential)

(barrier, reaction energy; kcal/mol)
F[C@H]1C=CO[C@@H]1CBr>>O=C[C@H]1[C@H](F)[C@H]1CBr  69.9 ± 2.1  11.3 ± 0.6
CC1(F)CCN=C1C#N>>C=N[C@]1(C#N)C[C@@]1(C)F  76.4 ± 2.1  28.5 ± 0.6
CCSC=C=CO>>C#CC(O)SCC  78.0 ± 0.5  5.6 ± 0.5
CC(C)O/C(N)=C\N>>CC(C)C(N)C(N)=O  43.5 ± 2.1  -31.9 ± 0.6
FC1=C[C@H]2CO[C@@]12Br>>FC1=C(Br)[C@@H]2CO[C@H]12  53.6 ± 2.1  1.5 ± 0.6
CC(F)=C=C(O)F>>CC#CC(O)(F)F  46.5 ± 0.5  -13.4 ± 0.5
C#CC(F)(Br)CC>>CCC(Br)=C=CF  66.4 ± 0.5  0.5 ± 0.5
CC1NC1=C=C=O>>CC1C(=N)C1=C=O  29.4 ± 2.1  -9.1 ± 0.5
C=CN/C(=C/C)NO>>C=CNC(=N)C(C)O  42.1 ± 2.1  -48.5 ± 0.6
FC(=S)C1=CN1>>FC1NC1=C=S  53.6 ± 0.5  -17.9 ± 0.4
NC1(N)CCN=C=C1F>>NC1=NCCC(N)=C1F  63.1 ± 0.6  -62.2 ± 0.6
CC#CSCC>>CCC(C)=C=S  61.2 ± 0.5  -12.3 ± 0.4
C=C(C)C(=S)S>>CC(=C=S)CS  51.1 ± 0.4  10.7 ± 0.4
C[C@H]1C=C(N)N(C)[C@@H]1SN>>C[C@@H]1[C@@H](SN)N=C(N)[C@H]1C  69.9 ± 2.1  -18.3 ± 0.7
C/C=C(/NCF)ON>>CC(N)C(=O)NCF  22.8 ± 2.1  -64.8 ± 0.6
CCSC=C=CO>>CC/C(C=S)=C\O  68.5 ± 0.5  -24.1 ± 0.5
C=C=C(O)OC(=O)F>>C=C(C(=O)O)C(=O)F  35.1 ± 0.6  -42.3 ± 0.6
C=N[C@]1(C)C[C@@H]1C(O)(O)F>>CC1=NCCC1C(O)(O)F  50.5 ± 0.7  -25.9 ± 0.7
C[SiH](C)C(=C=S)CCl>>C[SiH](C)SC#CCCl  36.6 ± 0.6  4.1 ± 0.6
CCN(CS)C(=C=S)OC>>CCN(CS)C(=O)C(C)=S  48.6 ± 2.1  -47.2 ± 0.7
OC1NOC=C1CF>>O=C[C@]1(CF)N[C@H]1O  44.8 ± 2.1  -21.5 ± 0.6